Calculated barriers (gas phase, electronic energies; machine-learned potential)

reaction, barrier (kcal/mol)
C=C1COCC1Cl -> ClCC1=CCOC1 | 50.8 ± 0.5
C=C1COCC1Cl -> C=C1C=COC1.Cl | 55.5 ± 0.5
C=C1COCC1Cl -> C=C1COC(Cl)C1 | 62.0 ± 0.6
C=C1COCC1Cl -> C=C(C)C(Cl)C=O | 73.0 ± 2.1
C=C1COCC1Cl -> C=C(Cl)C(=C)CO | 79.0 ± 0.5
CCN(CN)C1=C(F)CN1 -> C=N.CC/N=C1\NCC1F | 40.4 ± 0.7
CCN(CN)C1=C(F)CN1 -> C=N.CC/N=C1/NCC1F | 45.5 ± 0.8
CCN(CN)C1=C(F)CN1 -> C=C.NC/N=C1\NCC1F | 56.6 ± 0.8
CCN(CN)C1=C(F)CN1 -> C=N.CCNC1=C(F)CN1 | 58.9 ± 2.1
CCN(CN)C1=C(F)CN1 -> CCN(CN)C1=NCC1F | 70.7 ± 0.7
CCN(CN)C1=C(F)CN1 -> CC[NH+](CN)C1=C(F)C[N-]1 | 75.3 ± 0.7
CCN(CN)C1=C(F)CN1 -> C=C.NCNC1=C(F)CN1 | 78.3 ± 0.7